Ring closure (ring of 4), calculated (gas phase, no zero-point energy; closed-shell steps only; machine-learned potential, ±0.6 kcal/mol)

reaction energy in kcal/mol
CC/C=C(Br)/C(C)=C\Br>>CC[C@H]1C(Br)=C(C)[C@H]1Br  0
CC(=C\C=N)/N=C/Cl>>CC1(/N=C/Cl)C=CN1  19
C=C/C(C)=C(/O)NC>>CNC1(O)CC=C1C  11
C=C(O)C(=C)B(C=O)N(C)O>>CN(O)B(C=O)C1=C(O)CC1  0
C=C(Cl)C1=CC(F)O1>>F[C@H]1OC2=C(Cl)C[C@@H]21  36
C=C1OC(P)=CC=C1S>>PC12C=CC(S)=C(C1)O2  64